Isomers by computed energy, kJ/mol (gas phase, no zero-point energy; best shapes found; from a machine-learned potential, ±2 kJ/mol)

CC(=O)/C=N\CSCl < C[C@]1(Cl)ON2CS[C@H]21 < CC1(Cl)C=[N+](C[S-])O1
0, 192, 310